CSCC(=O)Cl with 10 partners: lowest computed barriers found (gas phase, electronic energies; reactants and products apart; machine-learned potential, ±0.8 kcal/mol)

isoprene: C=CC(=C)CC(O)(Cl)CSC, barrier 30.4 kcal/mol, ΔE -8.1 kcal/mol
ammonia: CSCC(N)=O.Cl, barrier 14.2 kcal/mol, ΔE -11.6 kcal/mol
cyclopentadiene: CSCC(=O)[C@@H]1CC=C[C@@H]1Cl, barrier 29.0 kcal/mol, ΔE -16.1 kcal/mol
formaldehyde oxide: CSCC1(Cl)OCOO1, barrier -4.0 kcal/mol, ΔE -46.3 kcal/mol
2-methoxybutadiene: C=CC(Cl)(CC(=O)CSC)OC, barrier 21.0 kcal/mol, ΔE -14.2 kcal/mol
pyrrole: CSCC(=O)n1cccc1.Cl, barrier 28.7 kcal/mol, ΔE -5.2 kcal/mol
methyl azide: CSCC1(Cl)ON=NN1C, barrier 21.9 kcal/mol, ΔE 6.6 kcal/mol
phosphoric acid: CSCC(=O)OP(=O)(O)O.Cl, barrier 11.0 kcal/mol, ΔE -4.5 kcal/mol
pyridine: CSCC(=O)N1C=CC=CC1Cl, barrier 11.7 kcal/mol, ΔE -0.6 kcal/mol
furan: CSCC(=O)[C@@H]1OC=C[C@@H]1Cl, barrier 41.3 kcal/mol, ΔE -0.2 kcal/mol